Easiest reactions found, calculated (gas phase, no zero-point energy; reactants and products apart; closed-shell steps only)

C[C@@H]1N(C)C[SiH2][C@H]2OCN21
  C=O.CC1N=C[SiH2]CN1C   barrier 1.45 ± 0.03 eV; ΔE 0.03 ± 0.03 eV
  C=NC(C)N(C)C[SiH2]C=O   barrier 1.68 ± 0.03 eV; ΔE -0.23 ± 0.03 eV

F[B-](F)(F)[O+]1CC1Oc1ccccc1
  FCC(OB(F)F)Oc1ccccc1   barrier 1.86 ± 0.05 eV; ΔE -0.26 ± 0.04 eV
  C/C(O[B-](F)(F)F)=[O+]/c1ccccc1   barrier 2.49 ± 0.05 eV; ΔE -1.70 ± 0.04 eV
  F[B-](F)(F)/[O+]=C/COc1ccccc1   barrier 2.71 ± 0.10 eV; ΔE -0.53 ± 0.04 eV

C=C1CCN1Cl.N=CC(N)S
  C[C@@]1(S[C@@H](N)C=N)CCN1Cl   barrier 1.20 ± 0.03 eV; ΔE -0.98 ± 0.03 eV
  N/C(S)=C\NCC1CCN1Cl   barrier 1.74 ± 0.03 eV; ΔE -0.86 ± 0.03 eV

COC[C@@H]1C[C@H]1C(C)=O
  COC/C=C/CC(C)=O   barrier 2.80 ± 0.09 eV; ΔE -0.06 ± 0.02 eV
  CO/C=C\C/C=C(\C)O   barrier 2.89 ± 0.02 eV; ΔE 0.30 ± 0.02 eV
  C=C(O)[C@@H]1C[C@H]1COC   barrier 3.00 ± 0.02 eV; ΔE 0.60 ± 0.02 eV
  COCC1C/C1=C(\C)O   barrier 3.14 ± 0.02 eV; ΔE 0.87 ± 0.02 eV

C=CS/C(C=O)=N\C
  C=N[C@@]1(C=O)S[C@H]1C   barrier 1.69 ± 0.02 eV; ΔE -0.23 ± 0.02 eV
  CN=C=COCC=S   barrier 2.02 ± 0.02 eV; ΔE 1.49 ± 0.02 eV
  C=CSC=O.[C-]#[N+]C   barrier 2.05 ± 0.02 eV; ΔE 0.71 ± 0.02 eV
  C/N=C(/C=O)CC=S   barrier 2.25 ± 0.03 eV; ΔE -0.09 ± 0.02 eV
  C=C.C=NC(=S)C=O   barrier 2.39 ± 0.09 eV; ΔE 1.00 ± 0.02 eV
  C#C.CNC(=S)C=O   barrier 2.93 ± 0.02 eV; ΔE 0.91 ± 0.02 eV
  C=CS/C(=C\O)N=C   barrier 3.71 ± 0.02 eV; ΔE 0.18 ± 0.02 eV

COC(C)(Cl)ON(C)C
  C=C(OC)ON(C)C.Cl   barrier 1.18 ± 0.03 eV; ΔE 1.07 ± 0.03 eV
  CN(C)Cl.COC(C)=O   barrier 2.47 ± 0.09 eV; ΔE -0.60 ± 0.03 eV
  C=NC.COC(C)(O)Cl   barrier 2.49 ± 0.03 eV; ΔE -0.74 ± 0.03 eV
  CC(=O)ON(C)C.CCl   barrier 2.66 ± 0.03 eV; ΔE -0.22 ± 0.03 eV
  C=C(Cl)ON(C)C.CO   barrier 3.23 ± 0.03 eV; ΔE 1.23 ± 0.03 eV

CNNCN=C=S
  C/N=[NH+]/C/N=C/[S-]   barrier 2.20 ± 0.03 eV; ΔE 2.13 ± 0.02 eV
  CN.N=CN=C=S   barrier 2.64 ± 0.02 eV; ΔE -0.30 ± 0.02 eV
  CN1NCNC1=S   barrier 3.07 ± 0.02 eV; ΔE -0.65 ± 0.02 eV
  CN[N-]CNC#[S+]   barrier 3.27 ± 0.09 eV; ΔE 2.31 ± 0.09 eV

C=CCc1cccc(/C=C/F)c1
  F/C=C/[C@@]12C=C[C@H]3C(=C1)C[C@H]3C2   barrier 3.65 ± 0.04 eV; ΔE 2.80 ± 0.04 eV
  C=C/C=C1C=C(/C=C/F)C=CC\1   barrier 3.83 ± 0.04 eV; ΔE 1.04 ± 0.04 eV
  C=CCC1=C[C@@H]2[C@H](F)[C@@H]3C(=C1)[C@H]23   barrier 5.26 ± 0.04 eV; ΔE 3.47 ± 0.04 eV

C[C@@H]1C[C@@]12COCP2
  C=P[C@@]1(CO)C[C@H]1C   barrier 2.50 ± 0.02 eV; ΔE 0.33 ± 0.02 eV
  CC(C)C1=PCOC1   barrier 2.95 ± 0.09 eV; ΔE -0.46 ± 0.02 eV

CCCC1(C)NCN=C1C
  CCC.Cc1nc[nH]c1C   barrier 2.85 ± 0.03 eV; ΔE -0.13 ± 0.03 eV
  CCCC1(C)NC=[NH+][C-]1C   barrier 3.39 ± 0.03 eV; ΔE 1.84 ± 0.03 eV
  C=C(CCC)NC/N=C/C   barrier 3.72 ± 0.03 eV; ΔE 0.87 ± 0.03 eV
  C=C1NCN=C1C.CCC   barrier 4.42 ± 0.09 eV; ΔE 0.78 ± 0.03 eV

CC1(F)OC(=S)CS1
  CC(F)=S.O=C1CS1   barrier 2.21 ± 0.02 eV; ΔE 1.53 ± 0.03 eV
  CC(=O)SCC(F)=S   barrier 2.26 ± 0.03 eV; ΔE 0.15 ± 0.02 eV
  C=C1OC(=S)CS1.F   barrier 2.41 ± 0.03 eV; ΔE 0.85 ± 0.02 eV
  CC1(F)OC(S)=CS1   barrier 2.61 ± 0.02 eV; ΔE 0.38 ± 0.02 eV
  C=C(F)SCC(O)=S   barrier 2.78 ± 0.03 eV; ΔE 0.74 ± 0.03 eV

C/C=C(\O)N=S.C/C=C\C=C=O
  C[C@@H]1[C@H](C)C(O)=NS[C@@H]1C=C=O   barrier 0.39 ± 0.09 eV; ΔE -2.36 ± 0.09 eV
  C/C=C\[C@@H]1C(=O)SN=C(O)[C@H]1C   barrier 0.55 ± 0.09 eV; ΔE -2.75 ± 0.09 eV
  C/C=C\[C@@H]1C(=O)SN=C(O)[C@@H]1C   barrier 0.70 ± 0.09 eV; ΔE -2.74 ± 0.09 eV